Calculated reactions, lowest barriers found (gas phase, no zero-point energy; products apart; closed-shell steps only)

reactant: CC1COCC=C1C(=O)F
product: C[C@H]1COC[C@H](F)C1=C=O
barrier: 63 ± 1 kcal/mol
reaction energy: 21 ± 1 kcal/mol

reactant: CC1COCC=C1C(=O)F
product: C[C@H]1COC[C@@H]2OC(F)=C12
barrier: 65 ± 1 kcal/mol
reaction energy: 47 ± 1 kcal/mol

reactant: CC1COCC=C1C(=O)F
product: C=C[C@H](C(=O)F)[C@H](C)C=O
barrier: 78 ± 1 kcal/mol
reaction energy: 7 ± 1 kcal/mol

reactant: CC1COCC=C1C(=O)F
product: C=C(C)/C(=C\CO)C(=O)F
barrier: 79 ± 1 kcal/mol
reaction energy: 14 ± 1 kcal/mol


reactant: C=NSCC(S)ON
product: C=NSCC=S.NO
barrier: 42 ± 1 kcal/mol
reaction energy: 18 ± 1 kcal/mol

reactant: C=NSCC(S)ON
product: C=C(S)ON.CN=S
barrier: 58 ± 1 kcal/mol
reaction energy: 39 ± 2 kcal/mol

reactant: C=NSCC(S)ON
product: C=NS/C=C/ON.S
barrier: 61 ± 1 kcal/mol
reaction energy: 22 ± 1 kcal/mol


reactant: C=CC(C)OC(=C)N
product: C/C=C\CCC(N)=O
barrier: 26 ± 1 kcal/mol
reaction energy: -32 ± 1 kcal/mol

reactant: C=CC(C)OC(=C)N
product: C=CC=C.CC(N)=O
barrier: 38 ± 1 kcal/mol
reaction energy: -11 ± 1 kcal/mol

reactant: C=CC(C)OC(=C)N
product: C=C=CC.CC(N)=O
barrier: 48 ± 1 kcal/mol
reaction energy: 2 ± 1 kcal/mol

reactant: C=CC(C)OC(=C)N
product: C=C=N.C=CC(C)O
barrier: 60 ± 1 kcal/mol
reaction energy: 25 ± 1 kcal/mol

reactant: C=CC(C)OC(=C)N
product: C=C(N)O.C=CC=C
barrier: 61 ± 1 kcal/mol
reaction energy: 13 ± 1 kcal/mol


reactant: C=C1O[C@H]2C[C@@]2(O)C1=C
product: C=C1OC(C)C(=O)C1=C
barrier: 68 ± 1 kcal/mol
reaction energy: -26 ± 1 kcal/mol

reactant: C=C1O[C@H]2C[C@@]2(O)C1=C
product: C=C(C(C)=O)C1(O)C=C1
barrier: 70 ± 1 kcal/mol
reaction energy: 16 ± 1 kcal/mol

reactant: C=C1O[C@H]2C[C@@]2(O)C1=C
product: C=C1OCCC(=O)C1=C
barrier: 73 ± 1 kcal/mol
reaction energy: -23 ± 1 kcal/mol

reactant: C=C1O[C@H]2C[C@@]2(O)C1=C
product: C=C(O)C(=C)C1(O)C=C1
barrier: 84 ± 1 kcal/mol
reaction energy: 29 ± 1 kcal/mol